Computed activation energies (electronic energies, gas phase)

From CCC(=S)C(C)S
→ CC[C@]1(S)S[C@H]1C: activation energy 138 ± 2 kJ/mol
→ C/C=C(/S)C(C)S: activation energy 252 ± 2 kJ/mol

From C=C1N=C(C)C(=C)C(N)N1
→ C=C(C=N)/C(C)=N\C(C)=N: activation energy 194 ± 3 kJ/mol
→ C=c1ncc(=C)c(C)n1.N: activation energy 219 ± 3 kJ/mol
→ C=C1C(C)=NC(C)=NC1N: activation energy 259 ± 3 kJ/mol
→ C=C(N)/N=C(/C)C(=C)C=N: activation energy 261 ± 3 kJ/mol
→ C=C(N)/N=C(\C)C(=C)C=N: activation energy 261 ± 3 kJ/mol
→ C=C1[N-]C(N)C(=C)C(C)=[NH+]1: activation energy 348 ± 3 kJ/mol

From C=C1C(=O)CC2=CC1NP2
→ C=CC(=O)Cc1cc[nH]p1: activation energy 133 ± 3 kJ/mol
→ CC1=C([O-])CC2=CC1[NH+]=P2: activation energy 171 ± 3 kJ/mol
→ C=C1C(=O)CC2=P[C@H]2[C@H]1N: activation energy 243 ± 4 kJ/mol

From CC/N=C(/CCl)C(C)=N
→ C/C=N/C(CCl)=C(/C)N: activation energy 182 ± 3 kJ/mol
→ C/C=N\C(CCl)=C(\C)N: activation energy 191 ± 3 kJ/mol
→ C.CC/N=C(\C#N)CCl: activation energy 443 ± 9 kJ/mol